Loss of hydrogen fluoride, calculated (gas phase, electronic energies; products apart; closed-shell steps only; machine-learned potential, ±0.6 kcal/mol)

barrier, reaction energy in kcal/mol
NO/C(O)=C/CF>>C=CC(=O)ON.F  19.6  -11.0
CC(F)(S)OCC=O>>CC(=S)OCC=O.F  36.9  2.9
ONC/N=C\F>>C1=NCNO1.F  40.0  -2.8
CC1=CC(F)C(C)=CC1>>Cc1ccc(C)cc1.F  47.4  -18.9
ONC/N=C\F>>F.[C-]#[N+]CNO  52.6  17.4
C[C@H]1[C@@H](F)N[C@@]12SC2=O>>C[C@H]1C=N[C@@]12SC2=O.F  53.6  18.6
NC(F)=C=C=CCF>>F.N=C=C=C=CCF  54.5  16.0
CCC(C)(F)CCBr>>C=C(CC)CCBr.F  56.7  17.6
C[C@H]1O[C@H](F)[C@H]1C#N>>CC1OC=C1C#N.F  58.4  21.1
COCOCC(C)F>>C=CCOCOC.F  60.9  16.9
C=C=C(O)C(C)(F)CC>>C#C/C(O)=C(\C)CC.F  63.8  12.4
CC[C@]1(F)CC=C(C)[C@@H]1F>>CCC1(F)C=CC(C)=C1.F  64.4  16.3
C=C=C(O)C(C)(F)CC>>C#C/C(O)=C(/C)CC.F  65.5  12.4
C=N[C@](O)([C@H](C)F)N(C)N>>C=CC(O)(N=C)N(C)N.F  70.4  16.1